Hydrogen shift, carried by another molecule: 4 computed examples (gas phase, no zero-point energy; reactants and products apart; closed-shell steps only; ±3 kJ/mol)

(reaction energy; kJ/mol)
C=C(O)/C=C/O.C[C@@]12C=C[C@@H]1N2 | CC(=O)/C=C/O.C[C@@]12C=C[C@@H]1N2 | -50
C=CO.NCC1=CC(=O)C=CC1=O | CC=O.NCC1=CC(=O)C=CC1=O | -39
NO.O=C1C=CC(=O)C([SiH3])=C1 | O=C1C=CC(=O)C([SiH3])=C1.[NH3+][O-] | 103
C/N=C(/O)F.N[C@@]12C[C@@H]1N2O | CNC(=O)F.N[C@@]12C[C@@H]1N2O | -83